[R]C#N with isoprene (addition): calculated barriers for 5 substituents R (gas phase, electronic energies; relative to separate molecules; lowest routes found; ±3 kJ/mol)

R = chloromethyl: C=CC(=C)C.N#CCCl → C=CC(=C)C/N=C/CCl

| R | barrier (kJ/mol) | reaction energy (kJ/mol) |
|---|---|---|
| bromo | 179 | -37 |
| chloromethyl | 187 | -11 |
| methoxy | 189 | -72 |
| 4-aminophenyl | 199 | 2 |
| trimethylsilyl | 208 | 64 |